Lowest calculated barriers found (electronic energies, gas phase; products apart; from a machine-learned potential)

Reactions of C#CC[C@@H](O)[C@@H](C)P
  C=C=C.CC(P)C=O   barrier 195 ± 2 kJ/mol, energy change 56 ± 2 kJ/mol
  C[C@H]1PC=CC[C@H]1O   barrier 249 ± 9 kJ/mol, energy change -154 ± 2 kJ/mol
  C#C/C=C/C(C)P.O   barrier 274 ± 2 kJ/mol, energy change 48 ± 2 kJ/mol
  C=C1C[C@H]([C@@H](C)P)O1   barrier 325 ± 3 kJ/mol, energy change -36 ± 2 kJ/mol


Reactions of OC1=CCNC=C1Cl
  OC1=C(Cl)C=NCC1   barrier 186 ± 2 kJ/mol, energy change -32 ± 2 kJ/mol
  C=C/C(O)=C(/Cl)C=N   barrier 193 ± 2 kJ/mol, energy change 27 ± 2 kJ/mol
  OC1=CC(Cl)NC=C1   barrier 211 ± 2 kJ/mol, energy change -53 ± 2 kJ/mol
  OC1=C(Cl)CNC=C1   barrier 234 ± 3 kJ/mol, energy change -18 ± 2 kJ/mol
  [O-]C1=CC[NH+]=CC1Cl   barrier 289 ± 2 kJ/mol, energy change 143 ± 3 kJ/mol
  OC1=C(Cl)CN2CC12   barrier 290 ± 2 kJ/mol, energy change 72 ± 2 kJ/mol